Calculated reactions (electronic energies, gas phase; ±0.6 kcal/mol)

**FC1=CC12CCCO2**
1. F[C]/C=C1\CCCO1; barrier 23.3 kcal/mol
2. O=CCCC1=CC1F; barrier 66.3 kcal/mol

**C/N=C/OC1(S)CN1C**
1. C/[NH+]=C/OC1([S-])CN1C; barrier 11.3 kcal/mol
2. C/N=C/OC(=S)CNC; barrier 31.6 kcal/mol
3. C/N=C(/S)CN(C)C=O; barrier 45.4 kcal/mol
4. C/N=C/O.CN1CC1=S; barrier 47.8 kcal/mol
5. CN1C=C1S.CNC=O; barrier 57.6 kcal/mol